Calculated relative energies of isomers, kJ/mol (gas phase, electronic energies; best shapes found; from a machine-learned potential, ±2 kJ/mol)

C=C(CC=O)C(O)=S < O=C(S)C1=CCOC1 < OC(=S)C1=CCOC1 < O=C1SC12CCOC2
0, 4, 5, 40